Calculated reactions, lowest barriers found (gas phase, electronic energies; relative to separate molecules; products apart, ions in contact; closed-shell steps only)

{"reactant": "C=C(OPC)[SiH2]C=C=CN", "reactions_kcal_mol": [{"product": "C=C1O[PH](=C)C(/C=C/N)[SiH2]1", "barrier": 50.5, "reaction_energy": -6.8, "error": 0.7}, {"product": "C=C[SiH](C=C=CN)OPC", "barrier": 58.3, "reaction_energy": -42.6, "error": 0.8}, {"product": "C=C(C=N)[SiH2]C(=C)OPC", "barrier": 71.5, "reaction_energy": -12.7, "error": 0.8}]}
{"reactant": "CSC1C=C1[C]O", "reactions_kcal_mol": [{"product": "C#C/C(O)=C\\SC", "barrier": 18.0, "reaction_energy": -59.9, "error": 0.5}, {"product": "CSC1C=C1C=O", "barrier": 35.7, "reaction_energy": -49.0, "error": 0.5, "type": "[1,2] hydrogen shift"}, {"product": "C=S.O[C]C1C=C1", "barrier": 42.7, "reaction_energy": 29.8, "error": 0.5}]}
{"reactant": "CN1CC1(C)P.Nc1cc(=O)so1", "reactions_kcal_mol": [{"product": "C[NH+]1CC1(C)P.N=c1cc([O-])so1", "barrier": 63.8, "reaction_energy": 16.0, "error": 0.9, "type": "hydrogen shift, carried by another molecule"}]}
{"reactant": "C=C[C@H]1C[C@H]1S.N=C(S)/C=C/N", "reactions_kcal_mol": [{"product": "N/C=C/C(=S)NCC[C@H]1C[C@H]1S", "barrier": 29.1, "reaction_energy": -33.0, "error": 0.8, "type": "addition"}, {"product": "C[C@@H]([C@H]1C[C@H]1S)[C@@H](C=N)C(=N)S", "barrier": 31.3, "reaction_energy": -20.9, "error": 0.8, "type": "addition"}, {"product": "N=C[C@H](CC[C@H]1C[C@H]1S)C(=N)S", "barrier": 33.4, "reaction_energy": -19.2, "error": 0.8, "type": "addition"}, {"product": "C=C[C@H]1C[C@H]1S[C@@H](N)CC(=N)S", "barrier": 38.3, "reaction_energy": -15.8, "error": 0.9, "type": "addition"}, {"product": "N=C(/C=C/N)SCC[C@H]1C[C@H]1S", "barrier": 57.4, "reaction_energy": -23.5, "error": 0.9, "type": "addition"}]}
{"reactant": "C=N[C@H]1N[C@@H]1CC", "reactions_kcal_mol": [{"product": "C=N[CH-]/[NH+]=C/CC", "barrier": 39.4, "reaction_energy": 16.6, "error": 0.5, "type": "ring opening"}, {"product": "CCC(=N)/C=N\\C", "barrier": 52.4, "reaction_energy": -11.8, "error": 0.5}, {"product": "CC/C=N\\C=N/C", "barrier": 74.2, "reaction_energy": -11.3, "error": 0.6}, {"product": "C=NC(N)/C=C\\C", "barrier": 76.4, "reaction_energy": -7.1, "error": 0.5}]}
{"reactant": "C=CCC(C)(C)C#N", "reactions_kcal_mol": [{"product": "C=CCN=C=C(C)C", "barrier": 52.4, "reaction_energy": 33.2, "error": 0.6, "type": "[3,3] sigmatropic shift"}, {"product": "CC(C)(C#N)C1CC1", "barrier": 79.2, "reaction_energy": 5.3, "error": 2.1}, {"product": "C#N.C=CC=C(C)C", "barrier": 87.8, "reaction_energy": 25.3, "error": 2.1, "type": "loss of hydrogen cyanide"}, {"product": "C/C=C\\C(C)(C)C#N", "barrier": 94.3, "reaction_energy": 1.6, "error": 2.1}, {"product": "C=C1CC(C)(C)[C]N1", "barrier": 95.5, "reaction_energy": 34.2, "error": 0.6}, {"product": "CC1(C#N)CCCC1", "barrier": 104.5, "reaction_energy": -15.7, "error": 0.6}, {"product": "CC1(C)C=CCC1=N", "barrier": 115.2, "reaction_energy": -1.3, "error": 2.1}]}